[1,4] hydrogen shift: 12 computed examples (gas phase, no zero-point energy; closed-shell steps only; from a machine-learned potential)

(reaction energy; kcal/mol)
COC(=O)C[NH3+] | C/[O+]=C(\O)CN | 9.5 ± 0.4
S=C1CNN1S | [S-][N+]1=C(S)CN1 | 6.8 ± 0.4
CC(=O)C[NH3+] | CC(=[OH+])CN | 25.0 ± 0.3
C/[NH+]=P(/O)=C(/P)[S-] | C[NH2+]P(O)C(=P)[S-] | 4.8 ± 0.5
C=C(C)C[NH3+] | C[C+](C)CN | 26.8 ± 0.4
C=N/C(=N\C)C(=O)OC | C=N/C([NH+]=C)=C(/[O-])OC | 12.2 ± 0.7
[NH3+]Cc1ccc(Cl)cc1 | NCC1=C[CH+]C(Cl)=CC1 | 38.2 ± 0.6
C=CC[NH3+] | C[CH+]CN | 39.6 ± 0.3
N#CC[NH3+] | [NH+]#CCN | 11.9 ± 0.3
C=N/C(=N\C)C(=O)OC | C#[N+]/C(NC)=C(\[O-])OC | 28.6 ± 0.6
CC1CCN/C1=C\F | CC1CC=[NH+][C-]1CF | 28.9 ± 0.6
N#CC1=NCCN1 | [NH+]#CC1=NCC[N-]1 | 66.0 ± 0.5